Hydrogen shift: 12 computed examples (gas phase, electronic energies; closed-shell steps only; from a machine-learned potential, ±3 kJ/mol)

(barrier, reaction energy; kJ/mol)
NCc1ccnc(O)c1>>NCc1cc[nH]c(=O)c1  157  0
CC(C)c1ccnc(O)c1>>CC(C)c1cc[nH]c(=O)c1  157  1
CC(C)(C)c1ccnc(O)c1>>CC(C)(C)c1cc[nH]c(=O)c1  158  1
CC(=O)Oc1ccnc(O)c1>>CC(=O)Oc1cc[nH]c(=O)c1  158  1
Oc1cc(-c2ccc(F)cc2)ccn1>>O=c1cc(-c2ccc(F)cc2)cc[nH]1  159  3
Oc1cc(-c2ccc(Cl)cc2)ccn1>>O=c1cc(-c2ccc(Cl)cc2)cc[nH]1  159  3
O=Cc1ccnc(O)c1>>O=Cc1cc[nH]c(=O)c1  160  -1
CC(=O)c1ccnc(O)c1>>CC(=O)c1cc[nH]c(=O)c1  160  0
CS(=O)(=O)c1ccnc(O)c1>>CS(=O)(=O)c1cc[nH]c(=O)c1  161  3
NC(=O)c1ccnc(O)c1>>NC(=O)c1cc[nH]c(=O)c1  162  1
OCC1=NSC(F)C1>>OCC1=CC(F)[SH+][N-]1  238  182
Nc1ccc(-c2ccnc(O)c2)cc1>>N=C1C=CC(c2ccnc(O)c2)=CC1  342  119